OCc1ccncc1 with 8 partners: lowest calculated barriers found (gas phase, electronic energies; reactants and products apart; from a machine-learned potential, ±3 kJ/mol)

| partner | products | barrier (kJ/mol) | reaction energy (kJ/mol) |
|---|---|---|---|
| methylenetrimethylphosphorane | CP(C)(C)(C)OCc1ccncc1 | -14 | -100 |
| hydrogen chloride | OCC1=CC(Cl)NC=C1 | 43 | 23 |
| hydroxyborane | OBOCc1ccncc1.[H][H] | 96 | -122 |
| diazomethane | OC[C@@]12C=CN=C[C@@H]1CN=N2 | 102 | -37 |
| cyclopentadiene | OCC1=CC=N[C@@H]2[C@H]1[C@@H]1C=C[C@H]2C1 | 120 | 3 |
| vinyl alcohol | O=CCC1CC(CO)=CC=N1 | 171 | -15 |
| silane | OCC1=CCN=CC1[SiH3] | 174 | 6 |
| formic acid | O.O=COCc1ccncc1 | 180 | -12 |